Calculated reactions, lowest barriers found (electronic energies, gas phase; reactants and products apart; closed-shell steps only; from a machine-learned potential)

# CN=C=C(CCl)C(C)CCl
- C=C(C)C(=C=NC)CCl.Cl: activation energy 58.9 ± 0.7 kcal/mol, ΔE +14.1 ± 0.7 kcal/mol
- C[NH+]1[C-]=C(CCl)C(CCl)C1: activation energy 68.7 ± 0.7 kcal/mol, ΔE +32.5 ± 0.7 kcal/mol
- CCC(Cl)C(=C=NC)CCl: activation energy 71.8 ± 0.7 kcal/mol, ΔE -1.4 ± 0.7 kcal/mol
- C=NC#CC(C)CCl.CCl: activation energy 91.4 ± 2.1 kcal/mol, ΔE +34.9 ± 0.7 kcal/mol

* * *

# C/C(=C/Br)CN.N=C=C=CC=O
- CC(CN)(CBr)/C(C#N)=C/C=O: activation energy 15.1 ± 0.8 kcal/mol, ΔE -65.2 ± 0.8 kcal/mol

* * *

# CPO/C(N)=C(\C)Cl
- CPC(C)(Cl)C(N)=O: activation energy 33.4 ± 0.6 kcal/mol, ΔE -17.6 ± 0.6 kcal/mol
- C=P.CC(Cl)C(N)=O: activation energy 36.0 ± 0.6 kcal/mol, ΔE +10.7 ± 0.6 kcal/mol
- C[P-]OC(=[NH2+])C(C)Cl: activation energy 43.5 ± 0.6 kcal/mol, ΔE +21.2 ± 0.6 kcal/mol
- C=C=C(N)OPC.Cl: activation energy 72.2 ± 0.6 kcal/mol, ΔE +36.0 ± 0.6 kcal/mol

* * *

# COCC(CBr)/C(Cl)=N\N
- C=C(CBr)/C(Cl)=N\N.CO: activation energy 66.9 ± 0.7 kcal/mol, ΔE +15.1 ± 0.7 kcal/mol
- COC[C@H](CBr)[C@@H](Cl)N=N: activation energy 71.8 ± 0.7 kcal/mol, ΔE +6.5 ± 0.7 kcal/mol
- COC[C@H](CBr)[C@H](Cl)N=N: activation energy 72.2 ± 0.7 kcal/mol, ΔE +5.8 ± 0.7 kcal/mol
- CN/N=C(/Cl)C(CO)CBr: activation energy 84.2 ± 0.7 kcal/mol, ΔE -1.5 ± 0.7 kcal/mol

* * *

# CS(=O)C1C=COC=C1
- C1=CCOC=C1.C=S=O: activation energy 42.4 ± 0.6 kcal/mol, ΔE +21.6 ± 0.6 kcal/mol
- C[S+](O)[C-]1C=COC=C1: activation energy 48.9 ± 0.6 kcal/mol, ΔE +23.1 ± 0.6 kcal/mol
- [CH2-][S+](O)C1C=COC=C1: activation energy 50.8 ± 0.7 kcal/mol, ΔE +28.2 ± 0.6 kcal/mol

* * *

# ClCC1C=COC=C1
- C=C1C=COC=C1.Cl: activation energy 58.0 ± 0.6 kcal/mol, ΔE +8.2 ± 0.6 kcal/mol
- Cl[C@H]1OC=C[C@H]2C[C@H]21: activation energy 67.7 ± 0.6 kcal/mol, ΔE +10.0 ± 0.6 kcal/mol
- ClCC1=C[C@H]2O[C@H]2C1: activation energy 79.1 ± 0.6 kcal/mol, ΔE +11.4 ± 0.6 kcal/mol
- C#C.O=C/C=C\CCl: activation energy 83.4 ± 0.6 kcal/mol, ΔE +49.5 ± 0.6 kcal/mol
- O=C[C@H]1C=C[C@H]1CCl: activation energy 89.9 ± 0.6 kcal/mol, ΔE +17.0 ± 0.6 kcal/mol
- C=C/C(=C\C=O)CCl: activation energy 105.2 ± 0.6 kcal/mol, ΔE +5.8 ± 0.6 kcal/mol

* * *

# OCCC1C=COC=C1
- C1=C[C@H]2CCO[C@H]2CO1: activation energy 63.7 ± 0.4 kcal/mol, ΔE -7.5 ± 0.4 kcal/mol
- C1=C[C@H]2CCO[C@H](C2)O1: activation energy 64.2 ± 0.4 kcal/mol, ΔE -14.8 ± 0.4 kcal/mol
- C1=CCOC=C1.C=CO: activation energy 66.0 ± 0.5 kcal/mol, ΔE +23.4 ± 0.4 kcal/mol
- C#C.O=C/C=C\CCO: activation energy 76.3 ± 0.4 kcal/mol, ΔE +45.6 ± 0.4 kcal/mol
- C=O.CC1C=COC=C1: activation energy 93.5 ± 0.4 kcal/mol, ΔE +18.5 ± 0.4 kcal/mol
- O[C@H]1C[C@@H]2C=COC[C@H]12: activation energy 102.8 ± 0.4 kcal/mol, ΔE +3.2 ± 0.4 kcal/mol
- C=C/C(=C\C=O)CCO: activation energy 105.4 ± 0.4 kcal/mol, ΔE +3.6 ± 0.4 kcal/mol

* * *

# O=C(O)C1C=COC=C1
- C1=CCOC=C1.O=C=O: activation energy 54.7 ± 0.4 kcal/mol, ΔE -3.0 ± 0.4 kcal/mol
- [O-]C(O)=C1C=C[OH+]C=C1: activation energy 66.3 ± 0.4 kcal/mol, ΔE +58.3 ± 0.4 kcal/mol
- O=C(O)[C@]12C=CO[C@H]1C2: activation energy 71.2 ± 2.0 kcal/mol, ΔE +10.5 ± 0.4 kcal/mol
- C#C.O=C/C=C/C(=O)O: activation energy 72.1 ± 0.4 kcal/mol, ΔE +45.5 ± 0.4 kcal/mol
- C1=COC=CC1.O=C=O: activation energy 74.6 ± 0.4 kcal/mol, ΔE -5.2 ± 0.4 kcal/mol
- O.O=C=C1C=COC=C1: activation energy 76.7 ± 0.4 kcal/mol, ΔE +34.0 ± 0.4 kcal/mol

* * *

# C1=CC(c2ccccc2)C=CO1
- C#C.O=C/C=C/c1ccccc1: activation energy 69.5 ± 0.5 kcal/mol, ΔE +41.7 ± 0.5 kcal/mol
- C=C/C(=C\C=O)c1ccccc1: activation energy 100.8 ± 0.5 kcal/mol, ΔE +3.4 ± 0.5 kcal/mol

* * *

# Nc1ccc(C2C=COC=C2)cc1
- N=C1C=CC(C2C=COC=C2)=CC1: activation energy 80.6 ± 0.9 kcal/mol, ΔE +26.5 ± 0.9 kcal/mol
- C=C/C(=C\C=O)c1ccc(N)cc1: activation energy 100.5 ± 0.9 kcal/mol, ΔE +2.6 ± 0.9 kcal/mol

* * *

# FC1C=COC=C1
- FC1C=C[CH-][O+]=C1: activation energy 42.9 ± 0.5 kcal/mol, ΔE +30.3 ± 0.5 kcal/mol
- C#C.O=C/C=C/F: activation energy 75.8 ± 0.5 kcal/mol, ΔE +50.1 ± 0.5 kcal/mol
- C#C.O=C/C=C\F: activation energy 82.5 ± 0.5 kcal/mol, ΔE +51.1 ± 0.5 kcal/mol
- C#CC(F)CC=O: activation energy 107.2 ± 2.1 kcal/mol, ΔE +27.7 ± 0.5 kcal/mol
- C=C/C(F)=C\C=O: activation energy 112.1 ± 0.5 kcal/mol, ΔE +5.6 ± 0.5 kcal/mol

* * *

# OC1C=COC=C1
- OC1C=C[CH-][O+]=C1: activation energy 56.1 ± 0.3 kcal/mol, ΔE +32.8 ± 0.3 kcal/mol
- C#C.O=C/C=C/O: activation energy 70.9 ± 0.3 kcal/mol, ΔE +42.8 ± 0.3 kcal/mol
- C=CO/C=C\C=O: activation energy 71.0 ± 0.5 kcal/mol, ΔE +14.8 ± 0.3 kcal/mol
- C1=C[C@H]2O[C@H]2CO1: activation energy 81.0 ± 0.3 kcal/mol, ΔE +19.3 ± 0.4 kcal/mol
- OC1=CCOC=C1: activation energy 101.2 ± 0.3 kcal/mol, ΔE +1.3 ± 0.3 kcal/mol
- C=C/C(O)=C\C=O: activation energy 106.8 ± 0.3 kcal/mol, ΔE -0.2 ± 0.3 kcal/mol